Isomers, calculated energies in kcal/mol (gas phase, no zero-point energy; best shapes found; ±0.5 kcal/mol)

isomer,energy
N#Cc1ccc(CC(C#N)CN)cc1,0
N#CC1=C[C@@H]2C(=CC1)C[C@@H](C#N)[C@H]2N,16
C=C1C=CC(C#N)=CC1N=C=CCN,64

---

isomer,energy
CC1=CCC1C(=O)C#N,0
CC1=C[C@@H]2C(C=O)=N[C@H]12,28
C=C/C(C)=C/N=C=C=O,32
CC1=CCC1N=C=C=O,47

---

isomer,energy
CC1=CC(=O)/C(=C/O)C1=O,0
CC1=CC(=O)C(C=O)=C1O,6
CC1=CC(=O)C(C=O)C1=O,8

---

isomer,energy
C=C/C(O)=C/C(=O)CC,0
CCC(=O)C1CCC1=O,6
CCC(=O)CCC=C=O,10
CC/C(O)=C/CC=C=O,20
CCC(=O)C1CC=C1O,21
CC/C(O)=C\CC=C=O,22
C/C=C(\O)C1CC=C1O,32
CC[C@@]1(O)[C@@H]2C=C[C@@]21O,60